Calculated relative energies of isomers, kcal/mol (gas phase, no zero-point energy; best shapes found; from a machine-learned potential, ±0.7 kcal/mol)

| isomer | energy |
|---|---|
| Oc1ccccc(=S)n1 | 0 |
| OC1=NC2(C=C2)SC=C1 | 41 |
| OC1=CC2C=CC(=N1)S2 | 56 |
| OC1=NC2=C[C@@H]3[C@H](S2)[C@H]13 | 60 |